Calculated relative energies of isomers, kcal/mol (gas phase, no zero-point energy; best shapes found)

isomer,energy
CCC(C)(CC)/N=C/O,0.0
C/C=C(/C)C(C)NCO,14.6 ± 0.6
C=CC(C)(CC)NCO,18.8 ± 0.6
CC[C@]1(C)[C@H](C)N1CO,23.4 ± 0.6

isomer,energy
C/C=C\CCO/C=C/C=O,0.0
CCC1CCOC1=C=CO,8.2 ± 0.4
C/C=C\CCOC=C=CO,27.9 ± 0.4

isomer,energy
CC1=C(O)CC(C)O1,0.0
CC(=O)[C@]1(C)O[C@@H]1C,6.2 ± 0.3
C=C(O)[C@]1(C)O[C@@H]1C,16.7 ± 0.3
C=CO/C(C)=C(\C)O,17.3 ± 0.3

isomer,energy
CC[C@@]1(Cl)CC[C@H](C)O[C@@H]1C,0.0
CC[C@@]1(Cl)CCCCO[C@@H]1C,10.5 ± 0.8
CCO[C@@H]1C[C@@H](C)[C@]1(Cl)CC,24.5 ± 0.8
C=C[C@](Cl)(CC)[C@@H](C)OCC,28.0 ± 0.8

isomer,energy
CC1=CC[SiH2]CC=N1,0.0
C=CC1(C)N=CC[SiH2]1,10.8 ± 0.6
C=CC(=C)[SiH2]CC=N,19.4 ± 0.6

isomer,energy
C=C[Si](N)(F)/C(N)=C\Cl,0.0
C=C[Si@]1(F)N[C@]1(N)CCl,31.1 ± 0.7
C=C[Si](N)(F)/C([NH3+])=[C-]\Cl,53.6 ± 0.6

isomer,energy
C[C@]1(S)CCO[Si@@H]1F,0.0
C[C@]1(S)CCO[Si@H]1F,2.1 ± 0.6
CCO[SiH](F)C(C)=S,12.9 ± 0.6
C=C(S)[SiH](F)OCC,13.0 ± 0.6

isomer,energy
O=C(OC[SiH3])OCc1ccncc1,0.0
C=C1C=CN=CC1OC(=O)OC[SiH3],30.6 ± 0.9
O[C@]1(OC[SiH3])OC=C2C=CN=C[C@H]21,39.9 ± 0.9
[SiH3]CO[C@]12OCC3=C[C@H](N=C[C@H]31)O2,68.2 ± 0.9

isomer,energy
C/C=C\C1(C)CCCN1,0.0
C=CC1(C)CCCN1C,4.7 ± 0.6
C/C=C(/C)CC/C=N\C,11.3 ± 0.6
C=CC(=C)CCCNC,15.8 ± 0.6
C=CC1(C)C[CH-]C[NH+]1C,74.8 ± 0.6

isomer,energy
N=C1CSCN1O,0.0
CSN(O)CC#N,16.4 ± 0.5
CSCN(O)C#N,17.8 ± 0.5
CSCN1OC1=N,29.4 ± 0.5